Loss of ethylene, calculated reaction energy and barrier (gas phase, electronic energies; products apart; closed-shell steps only; machine-learned potential, ±3 kJ/mol)

(reaction energy, barrier; kJ/mol)
CCN(C)/C=C\Cl → C/N=C/CCl.C=C: 67, 234
CCC1C=CN(/C=C/F)C1=O → C=C.O=C1C=CCN1/C=C/F: 106, 242
CCC(=C=S)C(C)CN → C=C.CC(C#CS)CN: 168, 245
C#C[C@](Cl)(CC)[C@@H](N)C=O → C=C.C=C=C(Cl)C(N)C=O: 116, 261
CB/C=C(\C)C(=O)CC → C=C.CBCC(C)=C=O: 152, 281
CCC#CC(C)C#N → C#CC(C)C#N.C=C: 129, 470